Calculated reactions, lowest barriers found (gas phase, electronic energies; reactants and products apart; closed-shell steps only)

reactant: C/N=C1/CCC=C=C1N
product: C/N=C1/CCC=CC1=N
barrier: 32.6 ± 0.6 kcal/mol
reaction energy: -40.2 ± 0.6 kcal/mol

reactant: C/N=C1/CCC=C=C1N
product: C=NC1=C(N)C=CCC1
barrier: 62.8 ± 0.8 kcal/mol
reaction energy: -42.0 ± 0.6 kcal/mol

reactant: C/N=C1/CCC=C=C1N
product: C/N=C/CCC=C=C=N
barrier: 79.3 ± 0.8 kcal/mol
reaction energy: +3.7 ± 0.6 kcal/mol

* * *

reactant: S=C=C1CCSS1
product: C1#CSSSCC1
barrier: 54.9 ± 2.1 kcal/mol
reaction energy: +16.2 ± 0.5 kcal/mol

reactant: S=C=C1CCSS1
product: S=CC1=CCSS1
barrier: 65.6 ± 0.5 kcal/mol
reaction energy: -5.8 ± 0.5 kcal/mol

reactant: S=C=C1CCSS1
product: S=CCC(=S)C=S
barrier: 67.1 ± 0.5 kcal/mol
reaction energy: +15.4 ± 0.5 kcal/mol

* * *

reactant: CC1CCCN1.CN(C=N)CS
product: CC1NCCC1C(N)[NH+](C)C[S-]
barrier: 85.7 ± 0.8 kcal/mol
reaction energy: +9.2 ± 0.8 kcal/mol

* * *

reactant: CSC1N=NC=C1C
product: CSC1(C)C=NN=C1
barrier: 23.5 ± 0.6 kcal/mol
reaction energy: -1.4 ± 0.6 kcal/mol

reactant: CSC1N=NC=C1C
product: CSC1=NN=CC1C
barrier: 26.4 ± 0.6 kcal/mol
reaction energy: -7.7 ± 0.6 kcal/mol

reactant: CSC1N=NC=C1C
product: CSc1[nH]ncc1C
barrier: 30.0 ± 0.6 kcal/mol
reaction energy: -26.4 ± 0.6 kcal/mol

reactant: CSC1N=NC=C1C
product: CSn1cc(C)cn1
barrier: 32.4 ± 0.6 kcal/mol
reaction energy: -14.1 ± 0.6 kcal/mol

reactant: CSC1N=NC=C1C
product: C=S.Cc1cn[nH]c1
barrier: 41.9 ± 0.6 kcal/mol
reaction energy: +2.2 ± 0.6 kcal/mol

* * *

reactant: C=C1C=CC1(CO)OC#N
product: C=C1C(CO)=CC1N=C=O
barrier: 19.3 ± 0.7 kcal/mol
reaction energy: -23.8 ± 0.7 kcal/mol

reactant: C=C1C=CC1(CO)OC#N
product: C=C=C/C=C(\CO)OC#N
barrier: 40.0 ± 0.7 kcal/mol
reaction energy: +6.2 ± 0.7 kcal/mol

reactant: C=C1C=CC1(CO)OC#N
product: O=C=NCC1=CC=C1CO
barrier: 40.2 ± 0.7 kcal/mol
reaction energy: +12.3 ± 0.7 kcal/mol

reactant: C=C1C=CC1(CO)OC#N
product: C=C1C=CC12COC(=N)O2
barrier: 56.9 ± 0.7 kcal/mol
reaction energy: -18.8 ± 0.7 kcal/mol

reactant: C=C1C=CC1(CO)OC#N
product: C[C@]12C=C[C@@]1(OC#N)CO2
barrier: 68.7 ± 0.7 kcal/mol
reaction energy: +8.8 ± 0.7 kcal/mol

reactant: C=C1C=CC1(CO)OC#N
product: CC1=C[C@H]2OC[C@@]12OC#N
barrier: 71.4 ± 0.7 kcal/mol
reaction energy: +9.8 ± 0.7 kcal/mol

reactant: C=C1C=CC1(CO)OC#N
product: C=C1C[C@H]2OC[C@@]12OC#N
barrier: 72.7 ± 0.7 kcal/mol
reaction energy: +11.6 ± 0.7 kcal/mol

* * *

reactant: C[C@H]1CCC(=O)[Si@@H]1C
product: C[C@H]1CC[Si@@H]1C.[C-]#[O+]
barrier: 50.3 ± 0.6 kcal/mol
reaction energy: +13.7 ± 0.6 kcal/mol

reactant: C[C@H]1CCC(=O)[Si@@H]1C
product: C[C@H]1CC=C(O)[Si@@H]1C
barrier: 70.4 ± 0.6 kcal/mol
reaction energy: +3.7 ± 0.6 kcal/mol

reactant: C[C@H]1CCC(=O)[Si@@H]1C
product: C=C[C@H](C)[Si@@H](C)C=O
barrier: 72.0 ± 0.6 kcal/mol
reaction energy: +21.3 ± 0.6 kcal/mol

reactant: C[C@H]1CCC(=O)[Si@@H]1C
product: CC1CCC(O)=[Si]1C
barrier: 73.1 ± 0.6 kcal/mol
reaction energy: +31.1 ± 0.6 kcal/mol

reactant: C[C@H]1CCC(=O)[Si@@H]1C
product: CCC(C)[Si](C)=C=O
barrier: 79.8 ± 0.6 kcal/mol
reaction energy: +27.0 ± 0.6 kcal/mol